Isomers, calculated energies in kcal/mol (gas phase, electronic energies; best shapes found; ±0.6 kcal/mol)

isomer,energy
C/C=C1/N(C)C1(F)F,0.0
C/N=C1\C(C)C1(F)F,2.8
CC1C(=C(F)F)N1C,7.8

isomer,energy
CC1C=C(C#N)OC1,0.0
N=CC1=CCC=CO1,7.6
N=C=C1C=CCCO1,25.8
N=C=C1OC[C@@H]2C[C@H]12,38.5
NC#C[C@H]1C[C@H]1C=O,40.9
C=CC/C=C(\[O-])C#[NH+],56.9

isomer,energy
OC1=CC(=S)CN1,0.0
N=C/C(O)=C\C=S,16.9
NCC(=O)C=C=S,19.7
C/N=C(/O)C=C=S,24.3
OC1(C=C=S)CN1,46.5

isomer,energy
C/C=C\C(=S)NN,0.0
C=CCC(=S)NN,1.6
NNC(=S)C1CC1,7.9
C=C/C=C(\S)NN,16.1
C/C=C\C1(S)NN1,26.4

isomer,energy
B/C(C)=C(\C)C(C)=N,0.0
BC(=C)/C(C)=C(\C)N,2.4
B/C(C)=C(\C)C(=C)N,4.0
BC1(C)CC(N)=C1C,10.9

isomer,energy
O=C=C1CNCC1CO,0.0
CNCC(O)=C=CC=O,20.2
CNCC(=O)/C=C1\CO1,26.4
CNCC(=O)C#CCO,26.9
CNCC(O)=C=C=CO,38.6

isomer,energy
COC[C@@H]1C[C@@H](C(C)=O)C=N1,0.0
CO[C@@H]1C=C[C@H](C(C)=O)[C@@H]1N,1.7
CO/C=C/CC(C=N)C(C)=O,13.8
C=C1O[C@@H](COC)C[C@H]1C=N,16.6
CO/C=C/C/C(C=N)=C(/C)O,20.6
C=CC(OC)O/C(C)=C/C=N,29.5

isomer,energy
C/C=C1\CCC(=O)C(N)=N1,0.0
C/C=C1\CCC(=O)C(=N)N1,3.9
C=CC(=C\C)/N=C(/N)C=O,27.4

isomer,energy
C=C(C)C(Cl)CO[SiH3],0.0
CC(C)([SiH3])C(Cl)C=O,14.2
C[C@@]1([SiH3])COC[C@H]1Cl,16.6
C=C(Cl)C(C)([SiH3])CO,23.8
C[C@]1([C@H](Cl)CO)C[SiH2]1,29.1

isomer,energy
C1=NCC2CCC2=N1,0.0
C=CC(=C)/N=C/N=C,14.2
C=N/C=N/C1=CCC1,21.8
C=NC/N=C1/C=CC1,27.1
C=N[C@@H]1N=C2CC[C@H]21,54.0